Calculated start, saddle point and product (gas phase, no zero-point energy; ±0.5 kcal/mol)

CCC(=O)[C@H]1O[C@H]1O → CCC(=O)C(O)C=O

Start (Å)
C 2.31 0.15 -0.92
C 1.35 -0.25 0.18
C -0.04 0.31 -0.02
O -0.34 1.03 -0.95
C -1.06 -0.11 0.99
O -2.09 0.85 1.28
C -2.46 -0.26 0.51
O -2.83 -0.06 -0.78
H 3.30 -0.27 -0.73
H 2.40 1.23 -0.98
H 1.97 -0.20 -1.89
H 1.69 0.09 1.16
H 1.25 -1.33 0.26
H -0.71 -0.67 1.84
H -3.11 -0.97 1.00
H -2.18 0.55 -1.16

Saddle point (Å), 45.9 kcal/mol above the start
C 2.31 -0.08 -0.90
C 1.23 -0.30 0.15
C -0.00 0.53 -0.09
O -0.14 1.29 -1.02
C -1.18 0.35 0.91
O -2.05 1.40 0.98
C -2.18 -0.60 0.38
O -2.90 -0.19 -0.59
H 3.16 -0.74 -0.71
H 2.65 0.95 -0.88
H 1.93 -0.29 -1.89
H 1.59 -0.07 1.16
H 0.91 -1.35 0.19
H -0.78 -0.01 1.87
H -2.44 -1.58 0.78
H -2.68 0.81 -0.52

Product (Å), -10.6 kcal/mol from the start
C 2.25 -0.24 -0.82
C 1.12 -0.36 0.19
C -0.03 0.55 -0.12
O -0.03 1.37 -1.01
C -1.29 0.41 0.76
O -2.01 1.59 0.86
C -2.12 -0.71 0.16
O -3.14 -0.49 -0.45
H 3.07 -0.91 -0.56
H 2.63 0.78 -0.85
H 1.91 -0.49 -1.82
H 1.46 -0.12 1.20
H 0.74 -1.38 0.24
H -0.99 0.11 1.77
H -1.73 -1.74 0.27
H -2.40 1.76 -0.00

Bond lengths, start to saddle to product (Å; atoms in order): O6-C7 1.40, 2.09, 2.41; O8-H16 0.97, 1.03, 2.41; O6-H16 2.46, 1.72, 0.96


NC(O)CCNO → N.O=CCCNO (loss of ammonia)

Start (Å)
N 0.68 -0.24 2.33
C 0.58 -0.23 0.89
O 1.08 -1.47 0.39
C -0.82 -0.07 0.34
C -0.91 -0.26 -1.17
N 0.08 0.47 -1.96
O 0.08 1.83 -1.50
H 0.68 0.71 2.70
H -0.09 -0.74 2.75
H 1.21 0.59 0.54
H 1.84 -1.68 0.94
H -1.47 -0.81 0.82
H -1.18 0.92 0.61
H -0.76 -1.31 -1.43
H -1.90 0.03 -1.53
H 0.99 0.13 -1.69
H -0.07 2.32 -2.32

Saddle point (Å), 40.7 kcal/mol above the start
N 0.77 -0.43 2.23
C 0.64 -0.13 0.72
O 1.34 -1.22 0.29
C -0.83 -0.09 0.30
C -0.94 -0.31 -1.21
N 0.01 0.44 -2.02
O -0.04 1.82 -1.58
H 1.35 0.22 2.75
H -0.10 -0.61 2.72
H 1.12 0.84 0.54
H 1.31 -1.32 1.70
H -1.37 -0.89 0.80
H -1.27 0.87 0.58
H -0.73 -1.36 -1.43
H -1.95 -0.08 -1.55
H 0.94 0.13 -1.74
H -0.21 2.28 -2.40

Product (Å), +5.7 kcal/mol from the start
N 0.44 -1.75 2.37
C 1.13 0.56 0.50
O 1.74 -0.26 -0.14
C -0.31 0.90 0.28
C -0.98 0.07 -0.81
N -0.45 0.27 -2.15
O -0.48 1.69 -2.42
H 1.18 -1.69 3.05
H -0.18 -2.49 2.68
H 1.63 1.13 1.30
H 0.86 -2.07 1.51
H -0.82 0.75 1.24
H -0.38 1.97 0.06
H -0.85 -0.99 -0.59
H -2.05 0.28 -0.83
H 0.54 0.06 -2.11
H -0.98 1.72 -3.24

Bond lengths, start to saddle to product (Å; atoms in order): N1-C2 1.45, 1.55, 3.05; O3-H11 0.96, 1.41, 2.60; N1-H11 2.32, 1.18, 1.01


C[C@]12OC[C@H](S1)[C@H]2N → C=C1OC[C@H](S)[C@H]1N

Start (Å)
C 0.31 -0.89 -1.93
C -0.24 -0.18 -0.74
O -0.72 -1.10 0.24
C -1.17 -0.26 1.32
C -0.82 1.12 0.79
S -1.60 1.08 -0.89
C 0.55 0.82 0.11
N 1.66 0.25 0.83
H -0.46 -1.52 -2.38
H 0.65 -0.17 -2.67
H 1.14 -1.52 -1.62
H -0.62 -0.51 2.23
H -2.24 -0.41 1.48
H -0.99 1.98 1.43
H 0.88 1.67 -0.48
H 1.39 -0.57 1.35
H 2.10 0.91 1.45

Saddle point (Å), 40.8 kcal/mol above the start
C 0.37 -0.93 -1.90
C 0.25 -0.72 -0.50
O -0.71 -1.28 0.15
C -1.29 -0.26 1.08
C -0.72 1.04 0.51
S -1.62 1.57 -0.96
C 0.72 0.53 0.15
N 1.63 0.26 1.25
H -0.12 -1.81 -2.29
H -0.34 -0.00 -2.07
H 1.33 -0.69 -2.33
H -0.97 -0.52 2.09
H -2.36 -0.36 0.96
H -0.63 1.83 1.26
H 1.20 1.19 -0.57
H 1.20 -0.30 1.97
H 1.89 1.14 1.69

Product (Å), -1.0 kcal/mol from the start
C 0.89 -1.54 -1.47
C 0.25 -0.79 -0.59
O -0.95 -1.17 -0.03
C -1.36 -0.19 0.92
C -0.69 1.09 0.46
S -1.63 1.94 -0.85
C 0.66 0.56 -0.04
N 1.68 0.38 1.00
H 0.51 -2.51 -1.76
H -1.62 0.91 -1.70
H 1.82 -1.19 -1.89
H -1.01 -0.48 1.92
H -2.45 -0.15 0.92
H -0.58 1.82 1.26
H 1.07 1.20 -0.82
H 1.44 -0.38 1.62
H 1.79 1.22 1.55

Changing bonds at start, saddle and product (Å; atoms numbered as listed): C1-H10 1.09, 1.18, 3.52; C2-S6 1.87, 2.99, 3.32; S6-H10 3.14, 2.31, 1.34